Computed reactant, transition state and product (gas phase, electronic energies; machine-learned potential, ±0.5 kcal/mol)

CC(N)OCCN → CC=N.NCCO

19
reactant, positions in Å
C 1.43 -1.45 0.64
C 0.86 -0.15 1.18
N 0.56 -0.30 2.57
O -0.32 0.22 0.45
C -0.05 0.92 -0.74
C -1.37 1.14 -1.46
N -2.05 -0.07 -1.87
H 0.71 -2.25 0.80
H 1.62 -1.38 -0.43
H 2.36 -1.70 1.15
H 1.59 0.66 1.07
H -0.09 -1.06 2.71
H 0.12 0.54 2.92
H 0.63 0.35 -1.39
H 0.43 1.88 -0.51
H -1.19 1.76 -2.34
H -2.03 1.70 -0.80
H -1.50 -0.56 -2.56
H -2.14 -0.69 -1.07

19
transition state, 56.2 kcal/mol above the reactant
C 1.77 -1.87 0.93
C 1.31 -0.49 1.25
N 0.55 -0.17 2.30
O -0.22 -0.04 0.14
C -0.15 0.98 -0.83
C -1.55 1.47 -1.18
N -2.43 0.44 -1.73
H 1.00 -2.60 1.19
H 2.01 -1.96 -0.12
H 2.67 -2.08 1.51
H 1.88 0.32 0.81
H 0.16 -1.00 2.73
H -0.24 0.24 1.41
H 0.34 0.58 -1.72
H 0.45 1.83 -0.46
H -1.47 2.29 -1.90
H -2.01 1.87 -0.28
H -2.07 0.12 -2.62
H -2.41 -0.36 -1.11

19
product, 9.4 kcal/mol relative to the reactant
C 2.33 -2.03 2.38
C 1.67 -1.34 1.24
N 0.48 -0.90 1.20
O -0.16 -0.04 -1.46
C -0.41 1.35 -1.47
C -1.81 1.66 -0.97
N -2.88 1.01 -1.72
H 1.66 -2.11 3.24
H 2.65 -3.03 2.08
H 3.23 -1.48 2.68
H 2.26 -1.21 0.33
H -0.01 -1.06 2.08
H -0.06 -0.32 -0.54
H -0.30 1.68 -2.50
H 0.33 1.88 -0.86
H -1.97 2.74 -0.99
H -1.89 1.35 0.07
H -2.90 1.38 -2.67
H -2.65 0.03 -1.81

Changing bonds at start, saddle and product (Å; atoms numbered as listed): C2–O4 1.43, 1.94, 3.51; N3–H13 1.01, 1.26, 1.91; O4–H13 2.52, 1.29, 0.97